Substituent effects on [R]C1=CC1 with cyanide, calculated (electronic energies, gas phase; relative to the pair in contact; lowest routes found; from a machine-learned potential, ±2 kJ/mol)

R = fluoro: FC1=CC1.[C-]#N → N#CC/C=[C-]/F

| R | barrier (kJ/mol) | reaction energy (kJ/mol) |
|---|---|---|
| cyano | 85 | -146 |
| trifluoromethoxy | 101 | -154 |
| difluoromethyl | 114 | -104 |
| dimethylphosphino | 117 | -83 |
| fluoro | 121 | -118 |
| acetoxy | 124 | -116 |